Isomers by computed energy, eV (electronic energies, gas phase; best shapes found; ±0.03 eV)

C[S+]1[BH2-]C2(N)C3C1C3C2(Cl)Cl  0.00
CS[BH2-]C(=[NH2+])C(Cl)(Cl)C1C=C1  0.98
C[S+]([BH2-]C(N)=C(Cl)Cl)C1C=C1  1.33

O[C@@H]1CC[C@@H](Cl)S1  0.00
O[C@@H]1CC[C@H](Cl)S1  0.04
O/C=C/CC(S)Cl  0.81

C=CC(O)=C=C=C1CC1CO  0.00
C=C=C(O)C#C[C@@H]1C[C@H]1CO  0.11
C#CC(O)=C=C[C@@H]1C[C@H]1CO  0.20

C=C(CC)[Si]1(C)CCN=C1C  0.00
C=C[Si@@]1(C)C(C)=NC[C@H]1CC  0.12
C=C[Si](C)(C(=C)CC)C(C)=N  0.65
C=C[Si](C)(N[C]C)C(=C)CC  1.59